Computed reactions and their energies (gas phase, electronic energies; reactants and products apart; from a machine-learned potential)

{
 "reactant": "C#C/C(O)=N\\C.C=CN/C=C\\O",
 "reactions_kcal_mol": [
  {
   "product": "C=C/N=C/C(O)C(=C)/C(O)=N\\C",
   "reaction_energy": -42.1,
   "error": 0.8
  }
 ]
}

{
 "reactant": "FCCC1=CN1.O=C(Cl)c1nnco1",
 "reactions_kcal_mol": [
  {
   "product": "O[C@](Cl)(c1nnco1)[C@]1(CCF)C=N1",
   "reaction_energy": -45.8,
   "error": 1.0,
   "type": "addition"
  },
  {
   "product": "[O-]/C(Cl)=C1\\OC=NN1C1(CCF)C=[NH+]1",
   "reaction_energy": 7.3,
   "error": 2.2,
   "type": "addition"
  }
 ]
}

{
 "reactant": "CC(C)=NC=N.N=NC(N)ON",
 "reactions_kcal_mol": [
  {
   "product": "CC(C)(N=C=N)N(N)C(N)ON",
   "reaction_energy": -22.3,
   "error": 0.8,
   "type": "addition"
  }
 ]
}

{
 "reactant": "CBCC(N)(CC)OC",
 "reactions_kcal_mol": [
  {
   "product": "CCC1(OC)C[BH-](C)[NH2+]1",
   "reaction_energy": -9.8,
   "error": 0.6,
   "type": "ring closure (ring of 4)"
  },
  {
   "product": "CB/C=C(\\N)CC.CO",
   "reaction_energy": 5.9,
   "error": 0.6,
   "type": "loss of methanol"
  },
  {
   "product": "CBCC(=N)OC.CC",
   "reaction_energy": 6.4,
   "error": 0.6,
   "type": "loss of ethane"
  }
 ]
}